Ring closure (ring of 5): 4 computed examples (electronic energies, gas phase)

(barrier; eV)
C=CC(=S)/C(N)=C(\Cl)C=C | C=CC1(Cl)CC=C([S-])C1=[NH2+] | 1.17 ± 0.03
CC#COC#CC(N)=O | CC1=[C-][O+]=C=C1C(N)=O | 2.28 ± 0.09
CC(=O)N(C)C#CC=N | Cc1oc(C=N)[c-][n+]1C | 1.04 ± 0.03
SCOC1=C=NC=C1 | c1cc2c([n-]1)[SH+]CO2 | 0.06 ± 0.09